C=CCC1CS1 with 10 partners: lowest calculated barriers found (gas phase, electronic energies; relative to separate molecules; ±3 kJ/mol)

barrier and reaction energy in kJ/mol
acetic acid → CC(=O)O[C@H](C)C[C@H]1CS1   136   -76
methanethiol → CS[C@H](C)C[C@H]1CS1   193   -105
hydroxyborane → C[C@H](BO)C[C@@H]1CS1   59   -141
dimethylborane → CB(C)[C@H](C)C[C@@H]1CS1   15   -135
methyl vinyl ether → COCCC/C=C/C1CS1   157   -91
silane → [SiH3]CCCC1CS1   208   -129
furan → C1=C[C@H]2O[C@@H]1C[C@H]2C[C@H]1CS1   107   -54
hydrogen cyanide → N=CC/C=C/C1CS1   144   -45
cyclopentadiene → C1=C[C@H]2C[C@@H]1C[C@H]2C[C@H]1CS1   90   -119
methylenetrimethylphosphorane → C=CCC1CCP(C)(C)(C)S1   170   -158